Calculated reaction path (gas phase, electronic energies; ±0.5 kcal/mol)

CC(N)(C#N)C#N → CC(=N)C#N.[C-]#[NH+]

Reactant (Å):
C -0.06 -0.20 -0.06
N -1.33 0.38 -0.45
C 0.42 -1.04 -1.17
N 0.81 -1.69 -2.05
C 0.95 0.91 0.22
C -0.17 -1.06 1.15
N -0.31 -1.68 2.12
H -1.69 0.95 0.31
H -2.02 -0.33 -0.64
H 1.06 1.51 -0.67
H 0.58 1.53 1.04
H 1.91 0.49 0.51

Transition state (Å), 57.4 kcal/mol above it:
C -0.04 -0.02 -0.47
N -1.30 0.08 -0.24
C 0.37 -0.86 -1.57
N 0.70 -1.49 -2.48
C 0.97 0.88 0.14
C 0.00 -1.32 1.74
N -0.71 -0.63 2.37
H -1.55 0.42 0.69
H -1.95 -0.56 -0.68
H 1.24 1.62 -0.62
H 0.57 1.35 1.03
H 1.85 0.30 0.40

Product (Å), at 22.9 kcal/mol:
C 0.05 -0.15 -0.84
N -1.02 -0.44 -0.21
C 0.19 -0.45 -2.26
N 0.31 -0.69 -3.38
C 1.21 0.51 -0.18
C -1.03 0.10 3.80
N -1.14 -0.06 2.64
H -1.20 -0.20 1.63
H -1.71 -0.89 -0.81
H 1.45 1.44 -0.70
H 0.97 0.72 0.86
H 2.09 -0.13 -0.24

Changing bonds at start, saddle and product (Å; atoms numbered as listed): C1-C6 1.49, 2.57, 4.77; N2-H8 1.01, 1.02, 1.87; N7-H8 3.48, 2.16, 1.02


NC(O)(O)CF → N.O=C(O)CF (loss of ammonia)

Reactant (Å):
N -0.09 -1.38 -0.33
C -0.19 0.05 -0.24
O 0.38 0.62 -1.37
O -1.55 0.39 -0.13
C 0.49 0.65 0.98
F 1.77 0.14 1.10
H 0.80 -1.70 0.02
H -0.83 -1.81 0.20
H 0.39 -0.08 -2.04
H -1.77 0.87 -0.94
H -0.07 0.38 1.88
H 0.55 1.73 0.88

Transition state (Å), 35.9 kcal/mol above it:
N 0.02 -1.26 -0.50
C -0.20 0.25 -0.24
O 0.26 0.68 -1.42
O -1.57 0.47 -0.02
C 0.52 0.70 1.01
F 1.77 0.10 1.06
H 0.83 -1.63 -0.01
H -0.80 -1.83 -0.38
H 0.28 -0.67 -1.53
H -1.87 0.86 -0.86
H -0.02 0.41 1.91
H 0.65 1.78 0.97

Product (Å), at -4.0 kcal/mol:
N 0.11 -2.02 -0.28
C -0.31 1.11 -0.35
O 0.14 0.94 -1.45
O -1.54 1.58 -0.11
C 0.40 0.85 0.95
F 1.68 0.41 0.72
H 1.03 -2.10 0.12
H -0.21 -2.95 -0.49
H 0.24 -1.55 -1.17
H -1.96 1.72 -0.97
H -0.15 0.09 1.49
H 0.44 1.77 1.53

Changing bonds at start, saddle and product (Å; atoms numbered as listed): N1-C2 1.44, 1.55, 3.16; O3-H9 0.96, 1.36, 2.50; N1-H9 2.20, 1.21, 1.01